Computed barriers for different R in [R]C(N)(C#N)CC(F)F (electronic energies, gas phase; products apart; closed-shell steps only; lowest routes found; machine-learned potential, ±0.7 kcal/mol)

R = carboxy: N#CC(N)(CC(F)F)C(=O)O → CC(F)F.N#CC(=N)C(=O)O

R,barrier / kcal/mol,reaction energy / kcal/mol
silyl,113.7,19.8
carboxy,113.4,17.7
ethyl,106.7,15.3
cyanomethyl,115.0,18.9
H,112.3,21.8